Calculated start, saddle point and product (gas phase, electronic energies; from a machine-learned potential, ±2 kJ/mol)

C=NP(C)CCCl → C/N=P/C.C=CCl

16
reactant, positions in Å
C 0.04 2.15 1.26
N 0.16 1.55 0.14
P -0.98 0.25 -0.15
C -1.22 0.52 -1.94
C 0.29 -1.08 -0.27
C 0.99 -1.39 1.04
Cl -0.16 -1.99 2.28
H 0.74 2.95 1.51
H -0.72 1.90 2.00
H -1.71 -0.36 -2.36
H -1.87 1.37 -2.09
H -0.27 0.69 -2.44
H 1.05 -0.76 -0.99
H -0.20 -1.97 -0.66
H 1.73 -2.17 0.91
H 1.46 -0.51 1.45

16
transition state, 204 kJ/mol above the reactant
C 0.34 1.44 1.39
N -0.02 1.57 0.06
P -1.15 0.50 -0.38
C -1.07 0.59 -2.21
C 0.12 -1.22 -0.15
C 0.82 -1.23 1.07
Cl 0.07 -1.91 2.47
H 1.07 2.17 1.73
H -0.46 1.29 2.13
H -1.44 -0.34 -2.64
H -1.71 1.40 -2.55
H -0.05 0.77 -2.54
H 0.74 -1.12 -1.03
H -0.68 -1.94 -0.24
H 1.90 -1.20 1.12
H 0.85 0.36 1.44

16
product, 116 kJ/mol relative to the reactant
C 0.31 1.59 1.49
N 0.02 1.50 0.07
P -1.42 1.05 -0.37
C -1.30 1.06 -2.19
C 0.46 -2.03 -0.23
C 1.08 -1.96 0.95
Cl 0.31 -2.42 2.43
H 0.64 2.60 1.72
H -0.53 1.33 2.14
H -1.62 0.10 -2.59
H -1.98 1.81 -2.59
H -0.28 1.28 -2.50
H 0.99 -1.71 -1.11
H -0.55 -2.39 -0.31
H 2.09 -1.61 1.08
H 1.14 0.92 1.71

Bond lengths, start to saddle to product (Å; atoms in order): P3-C5 1.85, 2.15, 3.62; C6-H16 1.09, 1.63, 2.99; C1-H16 3.02, 1.20, 1.09